Computed reactions, easiest found (electronic energies, gas phase; reactants and products apart; closed-shell steps only)

From C[C@H]1CS[C@@H](ON)/C1=C/N
→ CC1CSC=C1CN.N=O: barrier 48.4 ± 0.7 kcal/mol, ΔE = 28.8 ± 0.7 kcal/mol
→ C/C=C(/C=N)C(ON)SC: barrier 73.9 ± 0.7 kcal/mol, ΔE = 15.9 ± 0.7 kcal/mol

From C=C=NC(N)S.CC1=C=NN=C1
→ C[C]/N=C1\N=NC=C1C.NC=S: barrier 15.0 ± 0.8 kcal/mol, ΔE = -77.5 ± 0.9 kcal/mol

From C#C/C=N\CCN
→ C=C=C/N=C/CN: barrier 42.0 ± 0.5 kcal/mol, ΔE = -3.1 ± 0.5 kcal/mol  ([1,5] hydrogen shift)
→ C=NC=C=CCN: barrier 70.5 ± 2.1 kcal/mol, ΔE = 0.9 ± 0.5 kcal/mol  ([1,5] shift of a group)

From C[C+]1CCC(C(=O)O)C1
→ C[C@H]1C[CH+][C@H](C(=O)O)C1: barrier 32.4 ± 0.4 kcal/mol, ΔE = 17.4 ± 0.4 kcal/mol  (hydrogen shift)
→ O=C(O)C1CC[CH+]CC1: barrier 35.2 ± 0.4 kcal/mol, ΔE = 10.9 ± 0.4 kcal/mol
→ C[C@]12CC[C@H]1C(=[OH+])OC2: barrier 36.0 ± 0.4 kcal/mol, ΔE = 1.2 ± 0.4 kcal/mol

From CCCCP(=O)(O)O
→ CCCCP(=O)=O.O: barrier 49.0 ± 0.6 kcal/mol, ΔE = 43.3 ± 0.6 kcal/mol  (loss of water)
→ CCCC=P(O)(O)O: barrier 68.4 ± 0.6 kcal/mol, ΔE = 45.0 ± 0.6 kcal/mol  ([1,3] hydrogen shift)
→ CCCC.O=P(=O)O: barrier 68.5 ± 0.6 kcal/mol, ΔE = 42.5 ± 0.6 kcal/mol
→ OP1(O)(O)CCCC1: barrier 71.2 ± 0.6 kcal/mol, ΔE = 32.4 ± 0.6 kcal/mol
→ CC1CCP1(O)(O)O: barrier 72.3 ± 0.6 kcal/mol, ΔE = 42.5 ± 0.6 kcal/mol
→ CCC1CP1(O)(O)O: barrier 74.5 ± 0.6 kcal/mol, ΔE = 59.1 ± 0.6 kcal/mol
→ C=CC.C=P(O)(O)O: barrier 85.9 ± 0.6 kcal/mol, ΔE = 65.3 ± 0.6 kcal/mol  (loss of propene)

From C=NCC(F)(F)F.c1c[nH]cn1
→ FC(F)(F)/C=N/CC1CN=CN1: barrier 40.8 ± 0.8 kcal/mol, ΔE = -2.3 ± 0.8 kcal/mol  (addition)
→ FC(F)(F)/C=N\CC1CN=CN1: barrier 42.4 ± 0.8 kcal/mol, ΔE = 1.4 ± 0.8 kcal/mol  (addition)
→ FC(F)(F)/C=N/CC1NC=CN1: barrier 42.7 ± 0.9 kcal/mol, ΔE = 10.8 ± 0.8 kcal/mol  (addition)
→ FC(F)(F)/C=N/CN1C=CNC1: barrier 44.4 ± 0.8 kcal/mol, ΔE = 18.8 ± 0.8 kcal/mol  (addition)
→ FC(F)(F)/C=N\CN1C=CNC1: barrier 52.6 ± 0.8 kcal/mol, ΔE = 22.6 ± 0.8 kcal/mol  (addition)
→ C=N[C@H]([C@H]1C=NCN1)C(F)(F)F: barrier 61.4 ± 0.8 kcal/mol, ΔE = 5.9 ± 0.8 kcal/mol  (addition)